Lowest calculated barriers found (electronic energies, gas phase; reactants and products apart; closed-shell steps only)

Reactions of CC/C=C/PC.CCN1BN1C
1. CCCC(PC)B1N(C)N1CC; activation energy 76 ± 4 kJ/mol, energy change -137 ± 4 kJ/mol
Reactions of C=C1OCC1(C)CCl
1. C=C(C)CCl.C=C=O; activation energy 256 ± 2 kJ/mol, energy change 32 ± 2 kJ/mol
2. C=C1CC(C)(Cl)CO1; activation energy 264 ± 2 kJ/mol, energy change -80 ± 2 kJ/mol
3. C=C1OCCC1(C)Cl; activation energy 279 ± 2 kJ/mol, energy change -79 ± 2 kJ/mol
4. C=C=C(C)CCl.C=O; activation energy 336 ± 2 kJ/mol, energy change 117 ± 2 kJ/mol
5. C#CC(C)(CO)CCl; activation energy 364 ± 3 kJ/mol, energy change 41 ± 2 kJ/mol
6. C#COCC(C)CCl; activation energy 465 ± 2 kJ/mol, energy change 107 ± 2 kJ/mol
Reactions of C=C=C1C=CSC1S
1. C=C[C-]1C=C[S+]2SC12; activation energy 125 ± 2 kJ/mol, energy change 4 ± 2 kJ/mol
2. CC#C/C=C\SC=S; activation energy 153 ± 2 kJ/mol, energy change 46 ± 2 kJ/mol
3. C=C=C1C[CH-][S+]2SC12; activation energy 178 ± 2 kJ/mol, energy change 117 ± 2 kJ/mol
4. C=C=C(C=S)/C=C\S; activation energy 181 ± 2 kJ/mol, energy change 57 ± 2 kJ/mol
5. C#Cc1ccsc1.S; activation energy 182 ± 9 kJ/mol, energy change 5 ± 2 kJ/mol
6. C=C1/C(=C/C=S)C1S; activation energy 232 ± 2 kJ/mol, energy change 123 ± 2 kJ/mol
Reactions of CC(=S)[C@@H]1C[C@H]2N=CC[C@]21F
1. CC(=S)[C@H](C)[C@]1(F)C=CN=C1; activation energy 273 ± 3 kJ/mol, energy change 16 ± 3 kJ/mol